[1,5] hydrogen shift: 6 computed examples (gas phase, electronic energies; closed-shell steps only)

barrier, reaction energy in kcal/mol
N#CC1CC[CH+]CC1 → [NH+]#CC1CC=CCC1: 12.7 ± 0.6, -19.9 ± 0.6
COC1C=CC=C1C → COC1=C(C)C=CC1: 29.6 ± 0.3, -5.2 ± 0.3
C=C(CSC)C(=O)Br → C=[S+]C/C(C)=C(\[O-])Br: 37.6 ± 0.6, 35.7 ± 0.6
CNC/C(Cl)=C\N=N → CN/C=C(Cl)\C=N/N: 41.1 ± 0.6, -12.0 ± 0.6
NN=C=C=CCC#CCO → N=NC#CCCC#CCO: 64.1 ± 0.7, 1.4 ± 0.7
C/C(F)=C/C=C\O → C=C(F)/C=C/CO: 95.8 ± 0.5, 7.1 ± 0.5